Computed barriers and reaction energies (gas phase, electronic energies; reactants and products apart; closed-shell steps only; machine-learned potential, ±3 kJ/mol)

reactant: C[P:2](C)[CH3:3].[SiH3]/C=C\[OH:1]
product: C[P:2](C)[O:1]/C=C\[SiH3].[CH4:3]
bonds: broken O1–H4, P2–C3; formed O1–P2, H4–C3
barrier: 295 kJ/mol
reaction energy: -42 kJ/mol

reactant: Clc1ccc(/[CH:1]=C/[OH:2])cc1.c1c[cH:3][cH:4]o1
product: Clc1ccc([C@@H:1](C=[O:2])[C@@H:3]2C=CO[CH2:4]2)cc1
bonds: broken O2–H5; formed C1–C3, H5–C4
barrier: 137 kJ/mol
reaction energy: -49 kJ/mol

reactant: CC(C)(C)/[CH:1]=[CH:2]\O.C[NH:3]C
product: CC(C)(C)[CH2:1][CH:2](O)[N:3](C)C
bonds: broken N3–H4; formed C1–H4, C2–N3
barrier: 212 kJ/mol
reaction energy: -97 kJ/mol